Ring opening: 6 computed examples (gas phase, electronic energies; from a machine-learned potential)

(reaction energy; kJ/mol)
FC1=C2PC2N=C1 → FC1=CN=CC1=P: -112 ± 2
N=C1C(N)=[NH+]O/C1=N/[O-] → N=C(N)C(=N)C(=O)N=O: -186 ± 3
O=C[C@@]1(F)C=C[C@H]1F → O=C/C(F)=C\C=C\F: -47 ± 2
CC1CC=C1OC=O → C=C/C(=C/C)OC=O: -35 ± 1
CC1CC=C1OC=O → C=C/C(=C\C)OC=O: -29 ± 1
C=CC1=NC(C)C(=S)C(C)=N1 → C=CC(=N/C(C)=C=S)/N=C/C: 120 ± 3